Computed reactions and their energies (electronic energies, gas phase; products apart; ±0.6 kcal/mol)

reaction, reaction energy (kcal/mol)
C=NCC(C)(N)OC>>C=NC.COC(C)=N,9.0
C=NCC(C)(N)OC>>C=NCC(C)=N.CO,15.7
C=NCC(C)(N)OC>>C=C(N)OC.C=NC,21.4
C=NCC(C)(N)OC>>C=[NH+][CH-]C(C)(N)OC,29.9
C=NCC(C)(N)OC>>C=NCC(=C)OC.N,18.5
C=NCC(C)(N)OC>>C.C=NCC(=N)OC,6.2